Computed reactions, easiest found (electronic energies, gas phase; relative to separate molecules; products apart, ions in contact; closed-shell steps only)

Reactions of O=NC(=C=C=S)CCl

| product | barrier (kJ/mol) | reaction energy (kJ/mol) |
|---|---|---|
| C=C(C#CSCl)N=O | 220 ± 9 | +18 ± 9 |
| O=NC1(Cl)CC1=C=S | 235 ± 9 | +21 ± 9 |
| S=C=C(Cl)C1=NOC1 | 242 ± 9 | -45 ± 9 |
| O=N/C(C#CS)=C/Cl | 255 ± 9 | -4 ± 9 |
| O=N/C(C=C=S)=C/Cl | 295 ± 9 | -71 ± 9 |

Reactions of C1=NCCCS1.C=CO/C=N\C

| product | barrier (kJ/mol) | reaction energy (kJ/mol) |
|---|---|---|
| C=CO[C@@H](N=C)[C@@H]1NCCCS1 | 177 ± 4 | -46 ± 4 |

Reactions of CN1C=CCC1.NCC(O)CF

| product | barrier (kJ/mol) | reaction energy (kJ/mol) |
|---|---|---|
| CN1CC[C@@H](NC[C@H](O)CF)C1 | 270 ± 4 | -57 ± 4 |
| CN1CC[C@@H](O[C@@H](CN)CF)C1 | 271 ± 4 | -36 ± 4 |
| CN1CC[C@@H](O[C@H](CN)CF)C1 | 272 ± 4 | -42 ± 4 |
| C[NH+]1[CH-]C(C(F)C(O)CN)CC1 | 317 ± 4 | +129 ± 4 |

Reactions of C=NC(=C)C(=C)Cl

| product | barrier (kJ/mol) | reaction energy (kJ/mol) |
|---|---|---|
| C=C(Cl)C1=NCC1 | 157 ± 2 | +9 ± 2 |
| C=NC1=C(Cl)CC1 | 176 ± 2 | +27 ± 2 |
| C#N.C=C=C(C)Cl | 240 ± 2 | +74 ± 2 |
| C#[N+][C-](C)C(=C)Cl | 241 ± 2 | +110 ± 2 |
| C=C1C/C1=N/CCl | 278 ± 2 | +116 ± 2 |
| C#CC(=C)N=C.Cl | 321 ± 2 | +128 ± 2 |
| C#CCl.C=C=NC | 367 ± 2 | +226 ± 2 |

Reactions of C[C@@H]1O[C@H]1OBr.NC1(F)COC1

| product | barrier (kJ/mol) | reaction energy (kJ/mol) |
|---|---|---|
| C[C@H](NC1(F)COC1)[C@@H](O)OBr | 178 ± 4 | -140 ± 4 |
| C[C@H](F)[C@@H](O)OBr.N=C1COC1 | 207 ± 4 | -41 ± 4 |

Reactions of COC(C)([O-])Cc1ccc(C)cc1

| product | barrier (kJ/mol) | reaction energy (kJ/mol) |
|---|---|---|
| COC(C)=O.[CH2-]c1ccc(C)cc1 | 92 ± 2 | +51 ± 2 |
| COC(C)(O)[CH-]c1ccc(C)cc1 | 172 ± 2 | +65 ± 2 |
| [CH2-]C(O)(Cc1ccc(C)cc1)OC | 214 ± 2 | +158 ± 2 |
| C=C(C)OC.Cc1ccc([O-])cc1 | 248 ± 2 | +51 ± 2 |

Reactions of NC/C(S)=C/F.S=C=C1NS1

| product | barrier (kJ/mol) | reaction energy (kJ/mol) |
|---|---|---|
| NC[C@@H](S)[C@H](F)C(=S)C1=NS1 | 114 ± 3 | -156 ± 3 |
| NCC(S)(CF)C(=S)C1=NS1 | 115 ± 3 | -157 ± 3 |

Reactions of COC(=C=C(C)C)NC#CN

| product | barrier (kJ/mol) | reaction energy (kJ/mol) |
|---|---|---|
| CO/C(C=C(C)C)=[NH+]/[C-]=C=N | 180 ± 3 | +7 ± 3 |

Reactions of COC(C)([O-])COC(C)=O

| product | barrier (kJ/mol) | reaction energy (kJ/mol) |
|---|---|---|
| CO[C@@]1(C)CO[C@@](C)([O-])O1 | 19 ± 2 | 0 ± 2 |
| C=C([O-])OCC(C)(O)OC | 67 ± 2 | +32 ± 2 |
| COC(C)(O)[CH-]OC(C)=O | 180 ± 2 | +122 ± 2 |
| [CH2-]C(O)(COC(C)=O)OC | 197 ± 2 | +141 ± 2 |

Reactions of CN=C=CON.C[C@@H]1CO[C@H]1P

| product | barrier (kJ/mol) | reaction energy (kJ/mol) |
|---|---|---|
| C/N=C/[C@H](ON)P[C@@H]1OC[C@H]1C | 127 ± 9 | -167 ± 4 |
| C/N=C(\CON)P[C@@H]1OC[C@H]1C | 199 ± 4 | -156 ± 4 |
| C/N=C1\CO[C@@H](P)[C@H](C)[C@@H]1ON | 269 ± 4 | -243 ± 4 |

Reactions of O=N[C@@]1(Cl)C[C@@H]1O

| product | barrier (kJ/mol) | reaction energy (kJ/mol) |
|---|---|---|
| OC1CC(Cl)=NO1 | 111 ± 2 | -173 ± 2 |

Reactions of C=C(O)N(O)CC

| product | barrier (kJ/mol) | reaction energy (kJ/mol) |
|---|---|---|
| CCN(O)C(C)=O | 177 ± 2 | -104 ± 2 |
| C/C(O)=N/O.C=C | 189 ± 2 | +3 ± 2 |
| CCN1CC1(O)O | 222 ± 9 | -97 ± 2 |
| C=C(O)/N=C\C.O | 274 ± 2 | -105 ± 2 |